Loss of propene: 5 computed examples (gas phase, no zero-point energy; products apart; closed-shell steps only; ±2 kJ/mol)

barrier, reaction energy in kJ/mol
CC(C)=C(C)OC(C)C>>C=CC.CC(=O)C(C)C  184  25
CC(C)=C(C)OC(C)C>>C=CC.CC(C)=C(C)O  272  70
[BH3-][N+]#C/C=C/CC=C>>C=CC.[BH3-][N+]#CC#C  285  182
CC(C)S/C(=C\Cl)CO>>C=CC.OCC(=S)CCl  200  97
C=C=C(C(C)C)C(C)(N)Br>>C=CC.CC#CC(C)(N)Br  253  103